Calculated reaction path (gas phase, electronic energies; machine-learned potential, ±3 kJ/mol)

SC1=C(Cl)CCC1 → Cl[C@]12CCC[C@H]1S2

Start (Å)
S 0.51 1.95 -1.93
C 0.21 0.72 -0.74
C 0.17 -0.61 -0.88
Cl 0.43 -1.46 -2.36
C -0.03 -1.35 0.41
C -0.48 -0.21 1.35
C 0.03 1.09 0.71
H 0.71 1.12 -2.96
H 0.90 -1.81 0.73
H -0.77 -2.14 0.32
H -0.11 -0.35 2.36
H -1.57 -0.19 1.38
H -0.68 1.92 0.83
H 0.98 1.41 1.13

Saddle point (Å), 222 kJ/mol above the start
S 1.45 1.72 -1.79
C 0.17 0.79 -0.98
C 0.29 -0.69 -0.97
Cl 0.90 -1.59 -2.27
C 0.08 -1.29 0.37
C -0.64 -0.15 1.10
C 0.01 1.11 0.53
H -0.76 1.05 -1.50
H 1.05 -1.49 0.84
H -0.46 -2.23 0.32
H -0.54 -0.22 2.18
H -1.71 -0.17 0.85
H -0.55 2.02 0.68
H 1.01 1.24 0.96

Product (Å), 24 kJ/mol from the start
S 1.79 0.86 -1.25
C 0.00 0.96 -0.88
C 0.53 -0.41 -1.07
Cl 0.07 -1.34 -2.50
C 0.48 -1.16 0.26
C -0.47 -0.31 1.12
C -0.39 1.13 0.58
H -0.59 1.41 -1.67
H 1.48 -1.21 0.69
H 0.12 -2.17 0.12
H -0.24 -0.37 2.18
H -1.49 -0.68 0.98
H -1.34 1.65 0.66
H 0.36 1.72 1.11

Changing bonds at start, saddle and product (Å; atoms numbered as listed): S1-H8 1.34, 2.33, 2.47; S1-C3 2.79, 2.80, 1.80; C2-H8 2.31, 1.10, 1.08


C=C1SNN(CC)C1(C)N → C=CSNN(CC)C(C)=N

Start (Å)
C 2.07 1.77 -0.48
C 0.80 1.35 -0.44
S -0.37 1.55 -1.72
N -1.60 0.71 -0.70
N -0.91 -0.22 0.13
C -0.38 -1.38 -0.60
C -1.50 -2.18 -1.26
C 0.13 0.61 0.74
C 1.11 -0.20 1.56
N -0.55 1.54 1.63
H 2.73 1.58 0.35
H 2.47 2.31 -1.33
H -2.20 0.18 -1.33
H 0.36 -1.08 -1.35
H 0.11 -2.01 0.14
H -1.94 -1.65 -2.11
H -1.10 -3.11 -1.64
H -2.28 -2.40 -0.54
H 0.56 -0.81 2.27
H 1.76 -0.82 0.94
H 1.74 0.49 2.13
H 0.08 2.30 1.86
H -1.34 1.94 1.14

Saddle point (Å), 270 kJ/mol above the start
C 2.20 2.82 -0.73
C 1.06 2.23 -0.31
S 0.05 1.64 -1.64
N -1.21 0.83 -0.70
N -0.65 -0.27 0.01
C -0.35 -1.50 -0.73
C -1.61 -2.13 -1.31
C -0.20 0.03 1.20
C 0.75 -0.88 1.92
N -0.50 1.22 1.78
H 2.87 3.23 0.01
H 2.51 2.94 -1.77
H -1.89 0.47 -1.35
H 0.35 -1.22 -1.52
H 0.13 -2.19 -0.05
H -2.07 -1.50 -2.07
H -1.35 -3.07 -1.79
H -2.34 -2.33 -0.53
H 0.22 -1.73 2.34
H 1.53 -1.23 1.26
H 1.18 -0.31 2.73
H 0.32 1.83 1.40
H -1.25 1.63 1.23

Product (Å), 21 kJ/mol from the start
C 2.10 2.88 -0.86
C 0.80 2.65 -0.72
S -0.00 1.38 -1.63
N -1.10 0.79 -0.44
N -0.75 -0.38 0.24
C -0.31 -1.51 -0.58
C -1.36 -1.89 -1.61
C -0.16 -0.15 1.50
C 0.44 -1.34 2.19
N -0.17 0.98 2.11
H 2.57 3.73 -0.38
H 2.73 2.23 -1.45
H -2.01 0.67 -0.87
H 0.63 -1.27 -1.09
H -0.13 -2.35 0.08
H -1.53 -1.10 -2.33
H -1.03 -2.77 -2.16
H -2.31 -2.13 -1.12
H -0.27 -2.16 2.26
H 1.32 -1.70 1.66
H 0.73 -1.03 3.19
H 0.16 3.28 -0.12
H -0.61 1.67 1.52

Changing bonds at start, saddle and product (Å; atoms numbered as listed): C2-C8 1.54, 2.95, 3.70; N10-H22 1.01, 1.09, 3.22; C2-H22 2.59, 1.91, 1.08


C/C(N)=C(\C)C1(C)CO1 → CC(=N)/C(C)=C(\C)CO

Start (Å)
C -2.60 -0.41 0.52
C -1.13 -0.17 0.68
N -0.78 0.15 2.00
C -0.23 -0.18 -0.32
C -0.53 -0.40 -1.77
C 1.21 0.14 -0.04
C 1.62 1.58 -0.21
C 2.22 -0.92 -0.19
O 1.81 -0.50 1.11
H -2.90 -0.56 -0.51
H -2.89 -1.30 1.09
H -3.16 0.43 0.92
H 0.17 -0.08 2.23
H -1.42 -0.23 2.68
H -1.59 -0.51 -1.97
H -0.17 0.43 -2.37
H -0.03 -1.30 -2.14
H 2.68 1.70 -0.02
H 1.41 1.91 -1.23
H 1.05 2.20 0.48
H 3.23 -0.65 -0.46
H 1.90 -1.92 -0.47

Saddle point (Å), 152 kJ/mol above the start
C -2.57 -0.07 0.54
C -1.08 0.08 0.53
N -0.40 0.15 1.65
C -0.26 -0.08 -0.63
C -0.59 -1.22 -1.55
C 1.03 0.38 -0.45
C 1.34 1.78 0.01
C 2.16 -0.59 -0.31
O 1.88 -0.77 1.06
H -3.00 0.25 -0.41
H -2.84 -1.12 0.70
H -3.01 0.51 1.34
H 0.72 -0.25 1.50
H -0.92 0.22 2.52
H -1.66 -1.26 -1.74
H -0.09 -1.11 -2.51
H -0.30 -2.19 -1.13
H 2.10 1.78 0.79
H 1.73 2.32 -0.85
H 0.45 2.30 0.35
H 3.15 -0.16 -0.48
H 2.04 -1.50 -0.90

Product (Å), -31 kJ/mol from the start
C -2.61 0.50 -0.03
C -1.34 0.28 0.75
N -1.18 0.58 1.98
C -0.23 -0.39 0.01
C -0.61 -1.75 -0.52
C 0.96 0.21 -0.17
C 1.32 1.57 0.35
C 2.08 -0.45 -0.93
O 3.14 -0.84 -0.05
H -2.40 1.04 -0.95
H -3.06 -0.45 -0.31
H -3.33 1.07 0.56
H 2.74 -1.35 0.66
H -2.04 1.01 2.34
H -1.23 -1.67 -1.41
H 0.26 -2.35 -0.78
H -1.18 -2.30 0.23
H 2.24 1.51 0.92
H 1.50 2.25 -0.49
H 0.55 1.99 0.99
H 2.53 0.27 -1.61
H 1.75 -1.29 -1.52

Changing bonds at start, saddle and product (Å; atoms numbered as listed): N3-H13 1.01, 1.20, 4.57; C6-O9 1.44, 2.07, 2.42; O9-H13 2.03, 1.34, 0.96